[R]C1=CC(=O)OC1=O with methylamine (addition): calculated barriers against R (gas phase, no zero-point energy; relative to separate molecules; lowest routes found; ±0.8 kcal/mol)

R = ethyl: CCC1=CC(=O)OC1=O.CN → CCC1=CC(=O)OC1(O)NC

barrier, kcal/mol
CCC1=CC(=O)OC1=O.CN → CCC1=CC(=O)OC1(O)NC: 29.6
CN.O=C1C=CC(=O)O1 → CNC1(O)C=CC(=O)O1: 29.2
CN.O=C1C=C(Br)C(=O)O1 → CNC1(O)OC(=O)C=C1Br: 25.7
CC(C)C1=CC(=O)OC1=O.CN → CNC1(O)OC(=O)C=C1C(C)C: 30.1
CN.O=CC1=CC(=O)OC1=O → CNC1(O)OC(=O)C=C1C=O: 27.6